Calculated barriers (gas phase, no zero-point energy; closed-shell steps only; ±1.5 kJ/mol)

CCC1C(C)=C1C

| product | barrier (kJ/mol) |
|---|---|
| CCC1=C(C)C1C | 347 |
| C=C1C=C1C.CC | 383 |